Calculated reactions, lowest barriers found (gas phase, electronic energies; reactants and products apart; from a machine-learned potential)

reaction, reaction energy, barrier (kcal/mol)
C1=CC1.C=[O+][O-] >> C1=COC1.C=O  -107.9 ± 0.2  22.8 ± 0.2
C=C(C)C1=CC1.CN >> CNCC(C)=C1CC1  -28.7 ± 0.6  36.2 ± 0.6
C=C(C)C1=CC1.CN >> C=C(C)C1(CN)CC1  -46.9 ± 0.6  43.9 ± 2.1
C=C(C)C1=CC1.CN >> CC(C)(CN)C1=CC1  -22.2 ± 0.6  51.2 ± 2.1
C1=C(c2cccs2)C1.C1=CCC=C1 >> C1=C[C@H]2C[C@@H]1[C@@]1(c3cccs3)C[C@@H]21  -43.0 ± 0.9  9.0 ± 0.9
C1=C(c2cccs2)C1.C1=CCC=C1 >> C1=CC[C@@H]([C@H]2C=CS[C@@H]2C2=CC2)C=1  67.8 ± 2.2  101.9 ± 0.9
O=C1OCC2=CC1(F)C2 >> C=C1C=C(F)C(=O)OC1  -49.6 ± 0.7  16.1 ± 0.6
O=C1OCC2=CC1(F)C2 >> C=C1C=C(F)C1.O=C=O  -42.0 ± 0.7  20.7 ± 0.7